Retro-[2+2] cycloaddition, calculated (gas phase, electronic energies; products apart; closed-shell steps only; from a machine-learned potential)

barrier, reaction energy in kJ/mol
CC1(C)CC(O)O1 → C=C(C)C.O=CO: 202 ± 1, -15 ± 1
CN[C@]1(C)O[C@@H](C)[C@H]1C → C/C=C\C.CNC(C)=O: 256 ± 3, -32 ± 3
CC[C@]1([C@H](C)NC)CCO1 → C=C(CC)C(C)NC.C=O: 244 ± 3, 63 ± 3
CC(=S)C1CNO1 → C=N.CC(=S)C=O: 157 ± 9, -124 ± 2
CS[C@]12C[C@H]1CO2 → C=O.CSC1=CC1: 232 ± 2, 118 ± 2
CC1(N)OCN1CBr → C/C(N)=N\CBr.C=O: 149 ± 2, 25 ± 2
NOC1(CS)CCC1 → C=C.C=C(CS)ON: 301 ± 9, 99 ± 2
[SiH3]C1(Cl)CCN1CCl → C=C.[SiH3]/C(Cl)=N/CCl: 268 ± 9, 71 ± 2
CC1(C)NCC1S → C=N.CC(C)=CS: 319 ± 2, 63 ± 2
C[C@]1(F)OC[C@@H]1CCl → C/C(F)=C\CCl.C=O: 281 ± 2, 89 ± 2